Calculated start, saddle point and product (electronic energies, gas phase; from a machine-learned potential, ±2 kJ/mol)

C=C/C(C)=C/CSC → CSCC1CC=C1C (ring closure (ring of 4))

Start (Å)
C -1.9 1.1 1.9
C -0.9 1.6 1.2
C -0.2 1.0 0.1
C 1.3 1.2 0.1
C -0.8 0.2 -0.7
C -0.2 -0.6 -1.8
S -0.3 -2.4 -1.5
C 0.9 -2.4 -0.1
H -2.4 1.6 2.7
H -2.2 0.1 1.7
H -0.5 2.6 1.5
H 1.8 0.8 0.9
H 1.5 2.3 0.1
H 1.8 0.9 -0.8
H -1.9 0.1 -0.6
H 0.8 -0.3 -2.1
H -0.8 -0.5 -2.8
H 1.9 -2.1 -0.4
H 0.9 -3.4 0.3
H 0.5 -1.8 0.7

Saddle point (Å), 177 kJ/mol above the start
C -1.8 0.6 1.2
C -0.7 1.5 1.2
C 0.1 1.1 0.1
C 1.5 1.4 -0.2
C -0.9 0.4 -0.7
C -0.5 -0.8 -1.6
S -0.6 -2.4 -0.7
C 0.8 -2.1 0.5
H -2.8 0.8 1.5
H -1.6 -0.5 1.3
H -0.6 2.3 1.9
H 2.1 0.6 0.2
H 1.8 2.3 0.3
H 1.7 1.5 -1.2
H -1.8 0.9 -1.0
H 0.5 -0.6 -1.9
H -1.1 -0.9 -2.4
H 1.7 -2.0 -0.0
H 0.8 -3.1 1.1
H 0.5 -1.3 1.1

Product (Å), 33 kJ/mol from the start
C -2.0 0.5 0.4
C -1.0 1.2 1.2
C -0.0 1.1 0.2
C 1.4 1.6 0.1
C -1.0 0.4 -0.7
C -0.6 -1.0 -1.2
S -0.3 -2.3 0.1
C 1.3 -1.9 0.6
H -2.9 1.1 0.2
H -2.4 -0.5 0.8
H -1.0 1.6 2.2
H 2.0 0.8 -0.2
H 1.7 2.0 1.0
H 1.4 2.3 -0.7
H -1.2 1.0 -1.6
H 0.3 -1.0 -1.8
H -1.4 -1.4 -1.8
H 2.0 -1.8 -0.3
H 1.7 -2.8 1.2
H 1.4 -1.0 1.2

Bond lengths, start to saddle to product (Å; atoms in order): C1-C5 3.01, 2.13, 1.56